[R]C1=CC(=O)NC1=O with phosphaethene ([4+2] cycloaddition): computed barriers against R (electronic energies, gas phase; relative to separate molecules; lowest routes found; ±0.03 eV)

R = ethynyl: C#CC1=CC(=O)NC1=O.C=P → C#CC12C=C(NC1=O)OPC2

| R | barrier (eV) | reaction energy (eV) |
|---|---|---|
| fluoro | 1.67 | +0.75 |
| carboxymethyl | 1.73 | +0.90 |
| difluoromethyl | 1.73 | +0.81 |
| methylsulfinyl | 1.74 | +0.81 |
| methoxy | 1.74 | +1.01 |
| aminomethyl | 1.74 | +0.90 |
| 4-pyridyl | 1.76 | +1.00 |
| methoxycarbonyl | 1.76 | +0.90 |
| 4-aminophenyl | 1.77 | +1.11 |
| hydroxymethyl | 1.78 | +0.91 |
| allyl | 1.79 | +0.97 |
| ethynyl | 1.79 | +1.06 |
| 2-hydroxyethyl | 1.79 | +1.00 |
| H | 1.81 | +0.94 |
| methylthio | 1.82 | +1.09 |
| ethyl | 1.84 | +0.96 |
| fluoromethyl | 1.84 | +0.97 |